Addition, calculated (gas phase, no zero-point energy; relative to separate molecules; closed-shell steps only; from a machine-learned potential)

(barrier, reaction energy; kJ/mol)
Br.O=[N+]([O-])OCC1CO1 | [O-][N+](O)(Br)OCC1CO1 | 134 ± 3 | 114 ± 3
C=CCO[N+](=O)[O-].S | CC(S)CO[N+](=O)[O-] | 202 ± 3 | -96 ± 2
N#CC(=O)C=O.N/N=C/C(N)=O | N#CC(O)(C=O)OC(=N)/C=N/N | 43 ± 4 | -2 ± 4
Br.O=[N+]([O-])OCCc1ccccc1 | O=[N+]([O-])OCCC1=CCC(Br)C=C1 | 186 ± 4 | 51 ± 4
ClN1CC=CO1.OC(S)(Cl)C=S | O[C@@](S)(Cl)[C@H](S)[C@H]1C=CN(Cl)O1 | 93 ± 4 | -97 ± 4
CC(=S)C(C)=S.COC1CP1F | COC1C([SH+]/C(C)=C(\C)[S-])P1F | 216 ± 9 | 96 ± 4
F/C=C\Br.N=C(N)C(O)Br | N=C(N[C@@H](F)CBr)[C@@H](O)Br | 221 ± 3 | -112 ± 3
C=[N+]=[N-].CO[N+](=O)[O-] | C=NNCO[N+](=O)[O-] | 248 ± 2 | -86 ± 2
Br.CO[N+](=O)[O-] | CON(O)OBr | 131 ± 2 | 125 ± 2